Calculated reactions (electronic energies, gas phase; reactants and products apart; closed-shell steps only; ±0.8 kcal/mol)

FCCC(=[O:1])[OH:2].c1c[cH:3][cH:4]o1 → FCCC([O:1][CH:4]1OC=C[CH2:3]1)=[O:2] (addition): broken O2-H5; formed O1-C4, H5-C3; Ea = 38 kcal/mol   ΔE -2 kcal/mol

FCCC(=[O:1])[OH:2].c1c[cH:3][cH:4]o1 → FCCC([O:1][CH:3]1C=CO[CH2:4]1)=[O:2] (addition): broken O2-H5; formed O1-C3, H5-C4; Ea = 40 kcal/mol   ΔE +2 kcal/mol

O=C(O)C[CH2:1]F.c1c[cH:3]o[cH:2]1 → O=C(O)C[C@H:1](F)[C@@H:3]1C=C[CH2:2]O1 (addition): broken C1-H4; formed C1-C3, H4-C2; Ea = 67 kcal/mol   ΔE -6 kcal/mol

O=[C:1](CCF)[OH:2].c1co[cH:3]c1 → O=[C:1](CCF)[c:3]1ccco1.[OH2:2] (exchange): broken C1-O2, C3-H4; formed C1-C3, O2-H4; Ea = 72 kcal/mol   ΔE +5 kcal/mol

OC([CH2:1]CF)=[O:2].c1ccoc1 → OC(=[CH:1]CF)[OH:2].c1ccoc1 (hydrogen shift, carried by another molecule): broken C1-H3; formed O2-H3; Ea = 80 kcal/mol   ΔE +24 kcal/mol

---

CC(=O)O[C:1](C)=[O:2].c1c[cH:4]o[cH:3]1 → CC(=O)O[C@:1]1(C)[O:2][C@H:3]2C=C[C@@H:4]1O2 ([4+2] cycloaddition): formed C1-C4, O2-C3; Ea = 34 kcal/mol   ΔE +10 kcal/mol

CC(=[O:1])[O:2][C:3](C)=O.c1c[cH:4][cH:5]o1 → CC([O:1][C@@H:5]1OC=C[C@@H:4]1[C:3](C)=O)=[O:2] (two become one): broken O2-C3; formed O1-C5, C3-C4; Ea = 45 kcal/mol   ΔE -2 kcal/mol

CC(=O)OC([CH3:1])=[O:2].c1c[cH:3][cH:4]o1 → CC(=O)OC(=[CH2:1])[O:2][CH:4]1OC=C[CH2:3]1 (addition): broken C1-H5; formed O2-C4, H5-C3; Ea = 51 kcal/mol   ΔE +15 kcal/mol

CC(=O)OC(=O)[CH3:1].c1c[cH:3]o[cH:2]1 → CC(=O)OC(=O)[CH2:1][CH:3]1C=C[CH2:2]O1 (addition): broken C1-H4; formed C1-C3, H4-C2; Ea = 58 kcal/mol   ΔE -3 kcal/mol

CC(=O)O[C:2](=O)[CH3:1].c1c[cH:3][cH:4]o1 → CC(=O)O[C:2](=O)[C@@H:4]1OC=C[C@@H:3]1[CH3:1] (two become one): broken C1-C2; formed C1-C3, C2-C4; Ea = 85 kcal/mol   ΔE -3 kcal/mol

CC(=O)O[C:1](C)=[O:2].c1o[cH:4]c[cH:3]1 → CC(=O)O[C@@:1](C)([OH:2])[C@@H:4]1C=[C:3]=CO1 (addition): broken C3-H5; formed C1-C4, O2-H5; Ea = 92 kcal/mol   ΔE +60 kcal/mol

---

C=C/[CH:3]=[CH:4]\OC.FC[CH2:1][Cl:2] → C=C[C@H:3]([CH2:1]CF)[C@@H:4](OC)[Cl:2] (two become one): broken C1-Cl2; formed C1-C3, Cl2-C4; Ea = 65 kcal/mol   ΔE -22 kcal/mol

C=C/[CH:3]=[CH:4]\OC.ClC[CH2:1][F:2] → C=C[C@H:3]([CH2:1]CCl)[C@@H:4](OC)[F:2] (two become one): broken C1-F2; formed C1-C3, F2-C4; Ea = 68 kcal/mol   ΔE -29 kcal/mol

---

CC(F)[BH:3]O.O=[c:1]1occ(F)[o:2]1 → CC(F)[B:3](O)[O:2]/C(F)=C\O[CH:1]=O (two become one): broken C1-O2, B3-H4; formed C1-H4, O2-B3; Ea = 35 kcal/mol   ΔE -42 kcal/mol

CC(F)B[OH:3].Fc1co[c:2](=[O:1])o1 → C[C@@H](F)B[O:3][C@@:2]1([OH:1])OC=C(F)O1 (addition): broken O3-H4; formed O1-H4, C2-O3; Ea = 41 kcal/mol   ΔE +9 kcal/mol

C[CH:3](F)[BH:4]O.Fc1co[c:2](=[O:1])o1 → C[C@@H:3](F)[C@:2]1([O:1][BH:4]O)OC=C(F)O1 (two become one): broken C3-B4; formed O1-B4, C2-C3; Ea = 42 kcal/mol   ΔE -30 kcal/mol

CC(F)B[OH:3].Fc1co[c:2](=[O:1])o1 → C[C@@H](F)B[O:3][C@:2]1([OH:1])OC=C(F)O1 (addition): broken O3-H4; formed O1-H4, C2-O3; Ea = 44 kcal/mol   ΔE +9 kcal/mol

CC(F)B[OH:3].O=[c:1]1occ(F)[o:2]1 → CC(F)B[O:3][C:1](=O)O/C=C(/F)[OH:2] (two become one): broken C1-O2, O3-H4; formed C1-O3, O2-H4; Ea = 45 kcal/mol   ΔE -4 kcal/mol

CC(F)B[OH:3].O=[c:1]1oc(F)c[o:2]1 → CC(F)B[O:3][C:1](=O)O/C(F)=C\[OH:2] (two become one): broken C1-O2, O3-H4; formed C1-O3, O2-H4; Ea = 54 kcal/mol   ΔE +2 kcal/mol